Loss of hydrogen fluoride, calculated barrier and reaction energy (electronic energies, gas phase; products apart; closed-shell steps only; machine-learned potential, ±0.6 kcal/mol)

barrier, reaction energy in kcal/mol
CN(CBO)C(F)(S)Cl → CN(CBO)C(=S)Cl.F: 32.0, -3.6
C/C=C/C(N)(F)CC → C/C=C/C(=N)CC.F: 38.7, 12.8
CC(S)(C=N)C(=O)F → CC1(C=N)SC1=O.F: 43.4, 22.5
C[C@@H]1N[C@H](O)[C@@H](F)NO1 → CC1NC(O)=CNO1.F: 46.2, 12.0
CN(F)[C@@H]1C[SiH2][C@](C)(Cl)C1 → C/N=C1/C[SiH2]C(C)(Cl)C1.F: 48.3, -33.6
CC#C[C@@](F)(OC)[C@](C)(N)F → CC#CC(F)(OC)C(C)=N.F: 48.4, 15.3
BC[C@@](C)(F)[C@H](O)F → B/C=C(/C)C(O)F.F: 53.3, 13.6
CC(C)(C[SiH3])CC(O)F → CC(C)(/C=C\O)C[SiH3].F: 57.4, 20.0
CCO[C@@H](C)[C@H](O)F → CCO/C(C)=C/O.F: 61.0, 19.1
CC(=N)CCC(F)=S → CC(=N)CC=C=S.F: 64.9, 23.1
FC1COC12CC2 → C1=CC2(CC2)O1.F: 69.7, 18.1
C/C=C(\F)C(CNC)OC → CC=C=C(CNC)OC.F: 75.9, 24.7
CC(C)(CF)N=N → CC1(N=N)CC1.F: 86.9, 22.6
NC1=C(F)C(O)CCO1 → F.N=C1C=C(O)CCO1: 90.8, -2.6